Calculated reactions, lowest barriers found (gas phase, electronic energies; products apart; closed-shell steps only)

{"reactant": "CSC1(Cl)C(=O)CC12CC2", "reactions_kcal_mol": [{"product": "C=S.OC1=C(Cl)C2(CC2)C1", "barrier": 55, "reaction_energy": 42, "error": 1}, {"product": "C=C=O.CSC(Cl)=C1CC1", "barrier": 64, "reaction_energy": 36, "error": 1, "type": "retro-[2+2] cycloaddition"}, {"product": "CS[C@]1(Cl)[C@@H](C=O)C12CC2", "barrier": 77, "reaction_energy": 16, "error": 1}, {"product": "CS/C(Cl)=C1/CCC(=O)C1", "barrier": 78, "reaction_energy": -27, "error": 1}, {"product": "CSC1(Cl)C(O)=CC12CC2", "barrier": 83, "reaction_energy": 14, "error": 1}, {"product": "CCl.O=C1CC2(CC2)C1=S", "barrier": 84, "reaction_energy": 21, "error": 1, "type": "loss of chloromethane"}]}

* * *

{"reactant": "NC1=C(F)CCO1", "reactions_kcal_mol": [{"product": "NC(=O)C1(F)CC1", "barrier": 46, "reaction_energy": -17, "error": 2, "type": "[1,3] shift of a group"}, {"product": "N=C=C(F)CCO", "barrier": 71, "reaction_energy": 23, "error": 1}, {"product": "N=C1OCC=C1F.[H][H]", "barrier": 90, "reaction_energy": 20, "error": 1, "type": "loss of hydrogen"}, {"product": "N/C(F)=C1/CCO1", "barrier": 105, "reaction_energy": 18, "error": 1}]}

* * *

{"reactant": "C[C@H]1[C@@H]2NC[C@@]1(C)O2", "reactions_kcal_mol": [{"product": "C/C=C(\\C)CNC=O", "barrier": 49, "reaction_energy": -25, "error": 1}]}